Calculated reactions, lowest barriers found (gas phase, electronic energies; products apart; closed-shell steps only; from a machine-learned potential)

From CNOC(=O)C#COC
1. C=N.COC#CC(=O)O; activation energy 181 ± 3 kJ/mol; ΔE -82 ± 3 kJ/mol
2. CN=O.COC=C=C=O; activation energy 194 ± 3 kJ/mol; ΔE 78 ± 3 kJ/mol
3. CO[C]C1CNOC1=O; activation energy 250 ± 9 kJ/mol; ΔE 25 ± 3 kJ/mol
4. CNOC(O)=C=C1CO1; activation energy 280 ± 3 kJ/mol; ΔE 117 ± 3 kJ/mol